Partners for c1c[nH]c(C2CCC2)c1: lowest calculated barriers found (gas phase, electronic energies; relative to separate molecules; products in contact; from a machine-learned potential)

phosphine: PC1(C2CCC2)C=CCN1, barrier 42.4 ± 0.7 kcal/mol, ΔE +5.0 ± 0.7 kcal/mol
ozone: OOOC1C=CC(C2CCC2)=N1, barrier 2.4 ± 2.2 kcal/mol, ΔE -34.4 ± 0.8 kcal/mol
hydrogen bromide: C1=CC(C2CCC2)=[NH+]C1.[Br-], barrier 9.7 ± 0.7 kcal/mol, ΔE -1.4 ± 0.7 kcal/mol
silane: [SiH3]C1(C2CCC2)C=CCN1, barrier 39.4 ± 0.7 kcal/mol, ΔE +1.9 ± 0.7 kcal/mol
pyridine: C1=C[C@H]2[C@@H]3C=C[C@@H](C=N3)[C@@]2(C2CCC2)N1, barrier 43.6 ± 1.1 kcal/mol, ΔE +16.7 ± 1.1 kcal/mol